Calculated reactions and barriers (gas phase, no zero-point energy; products apart; ±3 kJ/mol)

reactant: COC(=O)/[CH:1]=C/[N:2](C)[CH2:3]C#[CH:4]
product: COC(=O)[CH:1](/C=[N:2]\C)[CH:4]=C=[CH2:3]
bonds: broken N2-C3; formed C1-C4
reaction energy: 5 kJ/mol
barrier: 183 kJ/mol

reactant: COC(=O)/C=[CH:1]/[N:2](C)[CH2:3]C#[CH:4]
product: C(=[CH2:3])=[CH2:4].COC(=O)C=[C:1]=[N:2]C
bonds: broken C1-H5, N2-C3; formed C4-H5
reaction energy: 97 kJ/mol
barrier: 275 kJ/mol

reactant: COC(=O)/[CH:1]=C/[N:2](C)[CH2:3][C:4]#[CH:5]
product: COC(=O)[CH:1](/C=[N:2]\C)[C:4]1=[CH:5][CH2:3]1
bonds: broken N2-C3; formed C1-C4, C3-C5
reaction energy: 88 kJ/mol
barrier: 333 kJ/mol